Calculated reactions, lowest barriers found (electronic energies, gas phase; reactants and products apart; closed-shell steps only)

Start: S[C@H]1C[C@@]12NS2
→ NC(=S)CC=S: ΔE -198 ± 2 kJ/mol; barrier 122 ± 9 kJ/mol
→ [S-]/[NH+]=C1/CC1S: ΔE 12 ± 2 kJ/mol; barrier 135 ± 2 kJ/mol  (ring opening)


Start: CC[SiH2]N=C=NC#CN
→ CC[SiH]1N=C1N=C=CN: ΔE 85 ± 3 kJ/mol; barrier 236 ± 3 kJ/mol
→ CC[SiH2]N=C=N[C]C=N: ΔE 121 ± 3 kJ/mol; barrier 300 ± 3 kJ/mol  ([1,2] hydrogen shift)
→ CC[SiH]1N=CN=C=C1N: ΔE -44 ± 3 kJ/mol; barrier 347 ± 3 kJ/mol
→ CC[SiH2]/N=C1/NC1=C=N: ΔE 114 ± 3 kJ/mol; barrier 351 ± 3 kJ/mol


Start: C=C[C@](O)(S)[C@H](C)Cl
→ C=CC(=S)C(C)Cl.O: ΔE 44 ± 2 kJ/mol; barrier 181 ± 2 kJ/mol  (loss of water)
→ C=CC(O)=S.CCCl: ΔE 31 ± 2 kJ/mol; barrier 322 ± 2 kJ/mol


Start: C=CC(Br)CO.O=C1[C@]23C=C[C@]12O3
→ OC/C(Br)=C\C[C@@]1(O)[C@]23C=C[C@]12O3: ΔE -82 ± 4 kJ/mol; barrier 119 ± 4 kJ/mol  (addition)


Start: CC1=NC(C)(Br)C1
→ C=C(C)/N=C(\C)Br: ΔE -6 ± 2 kJ/mol; barrier 155 ± 2 kJ/mol  (ring opening)
→ Br.C=C1CC(C)=N1: ΔE 99 ± 2 kJ/mol; barrier 174 ± 2 kJ/mol  (loss of hydrogen bromide)
→ Br.CC1=CC(C)=N1: ΔE 219 ± 2 kJ/mol; barrier 231 ± 2 kJ/mol  (loss of hydrogen bromide)
→ CC1=NC1(C)CBr: ΔE 56 ± 2 kJ/mol; barrier 283 ± 2 kJ/mol


Start: C=C1N=N/C1=C(/C)F
→ C=C=NN=C=C(C)F: ΔE 76 ± 2 kJ/mol; barrier 199 ± 2 kJ/mol  (ring opening)
→ C=C=C1N=NC1=C.F: ΔE 113 ± 2 kJ/mol; barrier 330 ± 2 kJ/mol  (loss of hydrogen fluoride)
→ C=C(F)C1=NNC1=C: ΔE -7 ± 2 kJ/mol; barrier 361 ± 3 kJ/mol  ([1,5] hydrogen shift)


Start: CC(C)[C+]1CCC1CO
→ CC(C)C1=CCC1C[OH2+]: ΔE 15 ± 2 kJ/mol; barrier 39 ± 2 kJ/mol  ([1,5] hydrogen shift)


Start: C=C=C.[CH2-][S+](C)C
→ C=C([CH2-])C[S+](C)C: ΔE -61 ± 2 kJ/mol; barrier 79 ± 2 kJ/mol  (addition)
→ C=[C-]CC[S+](C)C: ΔE 27 ± 2 kJ/mol; barrier 123 ± 2 kJ/mol  (addition)


Start: C1=CPCCC1.CC(C)C(F)=S
→ CC(C)[C@H](F)S[C@@H]1C=CCCP1: ΔE -60 ± 4 kJ/mol; barrier 117 ± 4 kJ/mol  (addition)


Start: CPCC(C)C.O=C(F)NO
→ CC(C)C[PH](C)=O.N=C(O)F: ΔE -234 ± 3 kJ/mol; barrier 102 ± 3 kJ/mol
→ CPCC(C)CC(=O)NO.F: ΔE -28 ± 3 kJ/mol; barrier 303 ± 3 kJ/mol


Start: C[C@H]([C@@H]1C[C@]1(C)O)N(C)C
→ C=C([C@H](C)O)[C@@H](C)N(C)C: ΔE -27 ± 3 kJ/mol; barrier 258 ± 3 kJ/mol
→ C=C(O)[C@@H](C)[C@@H](C)N(C)C: ΔE -42 ± 3 kJ/mol; barrier 283 ± 3 kJ/mol
→ CC1=C[C@H]1[C@@H](C)N(C)C.O: ΔE 161 ± 3 kJ/mol; barrier 349 ± 3 kJ/mol  (loss of water)


Start: NCC#CC1CCB(CO)C1
→ NCC#CC1CCCB(O)C1: ΔE -211 ± 3 kJ/mol; barrier 182 ± 3 kJ/mol
→ NC/C=C1/[C@@H]2B(CO)CC[C@H]12: ΔE -1 ± 3 kJ/mol; barrier 327 ± 9 kJ/mol
→ C#CC1CCB(CO)C1.C=N: ΔE 99 ± 3 kJ/mol; barrier 342 ± 3 kJ/mol
→ OCB1CCC(/C=C2\CN2)C1: ΔE 35 ± 3 kJ/mol; barrier 389 ± 3 kJ/mol